Easiest reactions found, calculated (gas phase, electronic energies; reactants and products apart; closed-shell steps only; from a machine-learned potential)

reaction, barrier, reaction energy (kJ/mol)
CC(=S)C1=CCCC(C)(C)C1>>C=C(S)C1=CCCC(C)(C)C1,244 ± 3,30 ± 3
CC(=S)C1=CCCC(C)(C)C1>>CC(=S)[C@]12CCC[C@](C)(C1)C2,267 ± 9,49 ± 3
CC(=S)C1=CCCC(C)(C)C1>>C=C1SC12CCCC(C)(C)C2,282 ± 3,48 ± 3
CC(=S)C1=CCCC(C)(C)C1>>C/C(S)=C1\C[C@@]2(C)CC[C@@H]1C2,314 ± 4,-7 ± 3
C=CCC(C)Br.N=CC=O>>C[C@@H](Br)/C=C/C[C@@H](N)C=O,106 ± 3,-94 ± 3
C=CCC(C)Br.N=CC=O>>C[C@@H](Br)C[C@@H]1CNC=CO1,133 ± 3,-100 ± 3
C=CCC(C)Br.N=CC=O>>C[C@@H](Br)C[C@H]1COC=CN1,136 ± 3,-93 ± 3
C=CCC(C)Br.N=CC=O>>C[C@@H](Br)C[C@@H]1COC=CN1,138 ± 3,-92 ± 3
C=CCC(C)Br.N=CC=O>>C[C@@H](Br)C[C@H](C)NC=C=O,189 ± 3,-50 ± 3
C=CCC(C)Br.N=CC=O>>CC(Br)CCCNC=C=O,195 ± 3,-39 ± 3
O=C=C1OCOC(=O)O1>>O=C1OCOC1=O.[C-]#[O+],170 ± 2,-171 ± 2
O=C=NOC1=CCCC1S>>N#CO[C@@H]1CC[C@@H](S)C1=O,70 ± 3,-140 ± 3
O=C=NOC1=CCCC1S>>O=C=N[C@@H]1CC[C@@H](S)C1=O,79 ± 9,-265 ± 3
O=C=NOC1=CCCC1S>>O=C1NOC2=CCCC2S1,204 ± 3,-84 ± 3
O=C=NOC1=CCCC1S>>O=C=NOC1=CCC=C1.S,218 ± 3,71 ± 3